Calculated reaction energies (gas phase, no zero-point energy; reactants and products apart; closed-shell steps only; ±0.6 kcal/mol)

{
  "reactant": "CC1(C)CC(Cl)C=NN1",
  "reactions_kcal_mol": [
    {
      "product": "CC1(C)C=CC=NN1.Cl",
      "reaction_energy": 15,
      "type": "loss of hydrogen chloride"
    },
    {
      "product": "CC1(C)CC=C=NN1.Cl",
      "reaction_energy": 60,
      "type": "loss of hydrogen chloride"
    },
    {
      "product": "C=C(C)CC(Cl)CN=N",
      "reaction_energy": 25
    },
    {
      "product": "C=C(C)CC(Cl)/C=N\\N",
      "reaction_energy": 19
    },
    {
      "product": "CC1(C)CC(Cl)[C]NN1",
      "reaction_energy": 42,
      "type": "[1,2] hydrogen shift"
    }
  ]
}

---

{
  "reactant": "C/C=C\\C=N\\C.[SiH3]P1CCC1",
  "reactions_kcal_mol": [
    {
      "product": "CC/C=C\\N(C)[SiH2]P1CCC1",
      "reaction_energy": -36,
      "type": "addition"
    },
    {
      "product": "CN/C=C\\C(C)[SiH2]P1CCC1",
      "reaction_energy": -26,
      "type": "addition"
    }
  ]
}

---

{
  "reactant": "C#C/C(=C\\C)OCCC",
  "reactions_kcal_mol": [
    {
      "product": "C=C=C(C=C)OCCC",
      "reaction_energy": 0,
      "type": "[1,5] hydrogen shift"
    },
    {
      "product": "C#CC(=O)CC.C=CC",
      "reaction_energy": 7,
      "type": "loss of propene"
    },
    {
      "product": "C#C/C(O)=C\\C.C=CC",
      "reaction_energy": 15,
      "type": "loss of propene"
    },
    {
      "product": "CCC1=C=CCCCO1",
      "reaction_energy": -4
    }
  ]
}

---

{
  "reactant": "CC1(C)CC(N)(N)CC(F)O1",
  "reactions_kcal_mol": [
    {
      "product": "CC1(C)CC(=N)CC(F)O1.N",
      "reaction_energy": 12,
      "type": "loss of ammonia"
    },
    {
      "product": "CC1(C)CC(N)=CC(F)O1.N",
      "reaction_energy": 11,
      "type": "loss of ammonia"
    },
    {
      "product": "CC(C)=CC(N)(N)CC(O)F",
      "reaction_energy": 15
    },
    {
      "product": "CC(C)(C)OC(F)CC(=N)N",
      "reaction_energy": 3
    }
  ]
}

---

{
  "reactant": "F/C=C/CC1NN1",
  "reactions_kcal_mol": [
    {
      "product": "C=CC(F)NC=N",
      "reaction_energy": -40
    },
    {
      "product": "NN/C=C\\C=C\\F",
      "reaction_energy": -8
    },
    {
      "product": "C#CCC1NN1.F",
      "reaction_energy": 25,
      "type": "loss of hydrogen fluoride"
    },
    {
      "product": "F[C@@H]1CC[C@@H]2NN12",
      "reaction_energy": -14
    }
  ]
}

---

{
  "reactant": "[BH3-][NH2+]CC(C)=O",
  "reactions_kcal_mol": [
    {
      "product": "BNCC(C)=O.[H][H]",
      "reaction_energy": 3,
      "type": "loss of hydrogen"
    },
    {
      "product": "[BH3-][NH2+]CC(=C)O",
      "reaction_energy": 12,
      "type": "[1,3] hydrogen shift"
    },
    {
      "product": "C.O=C1[BH2-][NH2+]C1",
      "reaction_energy": 15,
      "type": "loss of methane"
    }
  ]
}